Isomers, calculated energies in kcal/mol (electronic energies, gas phase; best shapes found; from a machine-learned potential)

C=CCC1=NOC(=C)C1 < C#CC/C(CC=C)=N\O < CC1C=C=C/C(=N\O)C1 < C#CCC(CC=C)N=O < C=CCC1(N=O)CC1=C
0.0, 28.4 ± 0.6, 29.9 ± 0.6, 46.4 ± 0.6, 46.9 ± 0.6

C=CN[SiH](C)CC < CC[Si@@H]1NC[C@H]1C < C=NC[SiH](C)CC < CC[Si@@H](C)[C@@H]1CN1 < CC[Si-](C)C1C[NH2+]1
0.0, 9.6 ± 0.5, 21.7 ± 0.5, 31.1 ± 0.5, 84.4 ± 0.5

CO[C@@H]1[C@@H](O)S[C@@]1(C)OP < CO[C@H](C=O)[C@@](C)(S)OP < C=C(OP)[C@H](OC)[C@@H](O)S
0.0, 3.6 ± 0.7, 7.4 ± 0.7

CCCOC(C)=O < CC1OCCCO1 < C=CCOC(C)O < C=COCCCO
0.0, 17.3 ± 0.3, 30.4 ± 0.3, 37.5 ± 0.3